Calculated reaction energies (gas phase, electronic energies; ±3 kJ/mol)

Reactions of C=CC(O)(N=O)C(=C)C
1. C=C/C(O)=C(/C)CN=O; ΔE = -6 kJ/mol  ([1,3] shift of a group)
2. C[C@]12CC[C@H]1[C@]2(O)N=O; ΔE = 30 kJ/mol
3. C=CC1(N=O)OC1(C)C; ΔE = 38 kJ/mol